Isomers by computed energy, kcal/mol (gas phase, no zero-point energy; best shapes found; ±0.8 kcal/mol)

CNC(=O)CCOC < C=NC(O)CCOC < COC/C=C/N(C)O < COCCC1ON1C
0.0, 27.1, 64.9, 69.1

C[C@]12CC[C@](CO)(C=NC1)O2 < CC1(O)CC/C(=C\O)C=NC1 < CC1=CN=CC(O)(CO)CC1 < C[C@]12CC[C@@]3(CO[C@H]3NC1)O2 < CC1=CCC(O)(CO)C=NC1 < C=CC1(C)CNC=C(CO)O1
0.0, 8.4, 13.1, 16.8, 16.9, 21.8